Loss of hydrogen chloride: 15 computed examples (gas phase, no zero-point energy; products apart; closed-shell steps only)

reaction energy, barrier in kcal/mol
N=C(Cl)OC1(F)CC=C1F | Cl.N#COC1(F)CC=C1F | 17 ± 1 | 52 ± 1
CN(CF)C(C)(O)Cl | CC(=O)N(C)CF.Cl | -5 ± 1 | 10 ± 1
CCOC/N=C(/C)C(C)Cl | C/C=C(C)/N=C/OCC.Cl | 4 ± 1 | 49 ± 1
F[C@@H]1CC=C=C[C@@H]1Cl | Cl.FC1C=C=C=CC1 | 38 ± 1 | 55 ± 2
CC(C)(C)C(C)([SiH3])Cl | C=C([SiH3])C(C)(C)C.Cl | 17 ± 1 | 47 ± 1
CPC(C)(Cl)CO | C=C(CO)PC.Cl | 21 ± 1 | 42 ± 1
C/C(Cl)=C/C(C)P | C=C=CC(C)P.Cl | 33 ± 1 | 68 ± 1
CC1(Cl)NOC12CC2 | CC1=NOC12CC2.Cl | 7 ± 1 | 29 ± 1
C#CC(C)(F)CCCl | C#CC(C)(F)C=C.Cl | 21 ± 1 | 63 ± 1
CSC1=C(Cl)NC(C)C1 | CSC1=C=NC(C)C1.Cl | 70 ± 2 | 89 ± 1
NOC1CN1Cl | Cl.NOC1C=N1 | 0 ± 1 | 61 ± 2
CC(CCl)C(=C=S)CN | C=C(C)C(=C=S)CN.Cl | 13 ± 1 | 61 ± 1
CC(C)(Cl)/C=N\C=S | C=C(C)/C=N\C=S.Cl | 16 ± 1 | 55 ± 1
CC/C(C)=C(/N)CCl | C=C(N)C(=C)CC.Cl | 16 ± 1 | 50 ± 1
CC(N)(Cl)CBO | CC(=N)CBO.Cl | 14 ± 1 | 26 ± 1